Isomers, calculated energies in kcal/mol (electronic energies, gas phase; best shapes found; machine-learned potential)

CNC1COCS1 < COCN(C)C=S < C/N=C/SCOC
0.0, 1.8 ± 0.5, 12.6 ± 0.5

C[C@H]1NNC(=O)[C@H]1Br < CC1NNC(O)=C1Br < CC(NN)C(Br)=C=O < CC([NH+]=N)/C(Br)=C/[O-] < CC(N=[NH2+])/C(Br)=C/[O-]
0.0, 20.1 ± 0.6, 34.0 ± 0.6, 61.6 ± 2.1, 70.0 ± 2.1

O=C(Cl)/N=N/CS < O=C(Cl)NN1CS1 < O/C(Cl)=N\N1CS1 < O=C(Cl)/N=[NH+]/C[S-]
0.0, 6.0 ± 0.5, 15.3 ± 0.5, 18.8 ± 0.6

C=CNC=O < C/C=N/C=O < C/C=N\C=O < C=C/N=C/O < C=COC=N
0.0, 6.6 ± 0.3, 8.0 ± 0.3, 11.2 ± 0.3, 18.8 ± 0.3